Loss of carbon dioxide: 4 computed examples (gas phase, electronic energies; products apart; closed-shell steps only; ±0.6 kcal/mol)

barrier, reaction energy in kcal/mol
C=C=C(N=C)OC(=O)OC → C=C=C=NCOC.O=C=O: 56, +1
N#COC(=O)S → N#CS.O=C=O: 52, -28
O=C1CCCC(=O)O1 → O=C1CCC1.O=C=O: 74, +15
COC(C)(CCS)C(=O)O → COC(C)CCS.O=C=O: 79, -8